Calculated reactions, lowest barriers found (gas phase, electronic energies; relative to separate molecules; closed-shell steps only)

reactant: C=CC=C.CC(=O)NC1CCC1
product: C/C=C\CCC(=O)NC1CCC1
reaction energy: -92 ± 4 kJ/mol
barrier: 220 ± 9 kJ/mol

reactant: C=CC=C.CC(=O)NC1CCC1
product: C=CCCOC(=C)NC1CCC1
reaction energy: 53 ± 4 kJ/mol
barrier: 231 ± 4 kJ/mol

reactant: C=CC=C.CC(=O)NC1CCC1
product: C=CC(C)O/C(C)=N\C1CCC1
reaction energy: 19 ± 4 kJ/mol
barrier: 238 ± 4 kJ/mol

reactant: C=CC=C.CC(=O)NC1CCC1
product: C=CCCC1(NC(C)=O)CCC1
reaction energy: -92 ± 4 kJ/mol
barrier: 345 ± 4 kJ/mol

---

reactant: C=CC=C.CC(=O)N[SiH3]
product: C/C=C\C[SiH2]NC(C)=O
reaction energy: -135 ± 3 kJ/mol
barrier: 122 ± 3 kJ/mol

reactant: C=CC=C.CC(=O)N[SiH3]
product: CC1(N[SiH3])CC=CCO1
reaction energy: -25 ± 3 kJ/mol
barrier: 174 ± 3 kJ/mol

reactant: C=CC=C.CC(=O)N[SiH3]
product: C/C=C/C[SiH2]NC(C)=O
reaction energy: -135 ± 3 kJ/mol
barrier: 215 ± 3 kJ/mol

reactant: C=CC=C.CC(=O)N[SiH3]
product: C=CCCCC(=O)N[SiH3]
reaction energy: -83 ± 3 kJ/mol
barrier: 344 ± 3 kJ/mol

---

reactant: C=C/C=C/OC.CC(=O)CC(N)=O
product: CO[C@H]1C=CC[C@@](N)(CC(C)=O)O1
reaction energy: -31 ± 4 kJ/mol
barrier: 153 ± 4 kJ/mol

reactant: C=C/C=C/OC.CC(=O)CC(N)=O
product: CO/C=C/CCOC(=N)CC(C)=O
reaction energy: 12 ± 4 kJ/mol
barrier: 205 ± 4 kJ/mol

---

reactant: C=C/C=C/OC.NC(=O)CCCl
product: CO[C@H]1C=CC[C@@](N)(CCCl)O1
reaction energy: -30 ± 4 kJ/mol
barrier: 155 ± 4 kJ/mol

---

reactant: C=C/C=C/OC.CCCC(N)=O
product: C=CCC(OC)OC(=N)CCC
reaction energy: -9 ± 4 kJ/mol
barrier: 195 ± 4 kJ/mol

reactant: C=C/C=C/OC.CCCC(N)=O
product: C=CC(COC)OC(=N)CCC
reaction energy: 23 ± 4 kJ/mol
barrier: 260 ± 4 kJ/mol

---

reactant: C=C/C=C/OC.CNC(C)=O
product: COC/C=C\CCNC(C)=O
reaction energy: -77 ± 3 kJ/mol
barrier: 211 ± 9 kJ/mol

reactant: C=C/C=C/OC.CNC(C)=O
product: C/N=C(/C)OCC/C=C/OC
reaction energy: 29 ± 3 kJ/mol
barrier: 255 ± 3 kJ/mol

reactant: C=C/C=C/OC.CNC(C)=O
product: CNC(/C=C/CC(C)=O)OC
reaction energy: -4 ± 3 kJ/mol
barrier: 285 ± 3 kJ/mol

reactant: C=C/C=C/OC.CNC(C)=O
product: C=CC(COC)N(C)C(C)=O
reaction energy: -33 ± 3 kJ/mol
barrier: 372 ± 3 kJ/mol

---

reactant: C=C/C=C/OC.NC(=O)COC(F)(F)F
product: C=CC(COC)OC(=N)COC(F)(F)F
reaction energy: 24 ± 4 kJ/mol
barrier: 246 ± 4 kJ/mol

reactant: C=C/C=C/OC.NC(=O)COC(F)(F)F
product: COC/C=C/COC(=N)COC(F)(F)F
reaction energy: 27 ± 4 kJ/mol
barrier: 309 ± 4 kJ/mol

---

reactant: C=C/C=C/OC.NCC(N)=O
product: CO[C@H]1C=CC[C@](N)(CN)O1
reaction energy: -45 ± 3 kJ/mol
barrier: 152 ± 3 kJ/mol

reactant: C=C/C=C/OC.NCC(N)=O
product: C=CC(COC)OC(=N)CN
reaction energy: 28 ± 3 kJ/mol
barrier: 224 ± 3 kJ/mol

reactant: C=C/C=C/OC.NCC(N)=O
product: COC/C=C/CNC(=O)CN
reaction energy: -40 ± 3 kJ/mol
barrier: 336 ± 3 kJ/mol

---

reactant: C=CC(=C)OC.CC(=O)Nc1cccs1
product: C=CC(CN(C(C)=O)c1cccs1)OC
reaction energy: -48 ± 4 kJ/mol
barrier: 313 ± 4 kJ/mol

---

reactant: C=CC(=C)OC.CC(=O)NCl
product: C=CC(C)(OC)O/C(C)=N\Cl
reaction energy: -21 ± 3 kJ/mol
barrier: 129 ± 3 kJ/mol

reactant: C=CC(=C)OC.CC(=O)NCl
product: COC1=CCOC(C)(NCl)C1
reaction energy: -57 ± 3 kJ/mol
barrier: 141 ± 3 kJ/mol

reactant: C=CC(=C)OC.CC(=O)NCl
product: C=C(OC)C(C)O/C(C)=N\Cl
reaction energy: -37 ± 3 kJ/mol
barrier: 178 ± 3 kJ/mol

reactant: C=CC(=C)OC.CC(=O)NCl
product: C=C=C(CC(C)(O)NCl)OC
reaction energy: 48 ± 3 kJ/mol
barrier: 195 ± 3 kJ/mol

reactant: C=CC(=C)OC.CC(=O)NCl
product: C/C=C(\CN(Cl)C(C)=O)OC
reaction energy: -73 ± 3 kJ/mol
barrier: 209 ± 3 kJ/mol

reactant: C=CC(=C)OC.CC(=O)NCl
product: C/C=C(\CCC(=O)NCl)OC
reaction energy: -85 ± 3 kJ/mol
barrier: 246 ± 9 kJ/mol

---

reactant: C=CC(=C)OC.CC(N)=O
product: C=CC(C)(OC)OC(=C)N
reaction energy: 50 ± 3 kJ/mol
barrier: 181 ± 3 kJ/mol

reactant: C=CC(=C)OC.CC(N)=O
product: CO/C(C)=C/CCC(N)=O
reaction energy: -87 ± 3 kJ/mol
barrier: 213 ± 9 kJ/mol

reactant: C=CC(=C)OC.CC(N)=O
product: C=C=C(CC(C)(N)O)OC
reaction energy: 71 ± 3 kJ/mol
barrier: 232 ± 3 kJ/mol

---

reactant: C=CC(=C)OC.CC#CCC(N)=O
product: COC1=CCC(C)=C(CC(N)=O)C1
reaction energy: -237 ± 4 kJ/mol
barrier: 126 ± 4 kJ/mol